Reactions found by calculation (gas phase, electronic energies; products apart)

O=[C:1]([Cl:2])[P:3]1C[O:4]1 → O=[C:1]1[P:3]([Cl:2])C[O:4]1 (rearrangement): broken C1-Cl2, P3-O4; formed C1-O4, Cl2-P3; Ea = 77 ± 2 kJ/mol, energy change -78 ± 2 kJ/mol

O=[C:1]([Cl:2])[P:3]1CO1 → C1O[P:3]1[Cl:2].[O+]#[C-:1] (loss of carbon monoxide): broken C1-Cl2, C1-P3; formed Cl2-P3; Ea = 84 ± 2 kJ/mol, energy change -58 ± 2 kJ/mol

O=[C:1]([Cl:2])[P:3]1O[CH2:4]1 → O=[C:1]=[P:3]O[CH2:4][Cl:2] (rearrangement): broken C1-Cl2, P3-C4; formed Cl2-C4; Ea = 156 ± 2 kJ/mol, energy change +9 ± 2 kJ/mol

O=[C:1]([Cl:2])[P:3]1[CH2:4][O:5]1 → [Cl:2][CH2:4][P:3]=[O:5].[O+]#[C-:1] (loss of carbon monoxide): broken C1-Cl2, C1-P3, C4-O5; formed Cl2-C4; Ea = 162 ± 2 kJ/mol, energy change -38 ± 2 kJ/mol

O=C(Cl)[P:1]1[CH2:2][O:3]1 → O=C(Cl)[PH:1][CH:2]=[O:3] (rearrangement): broken P1-O3, C2-H4; formed P1-H4; Ea = 264 ± 9 kJ/mol, energy change -4 ± 2 kJ/mol

O=[C:1](P1O[CH2:3]1)[Cl:2] → O=[C:1]1P2O[CH:3]21.[ClH:2] (loss of hydrogen chloride): broken C1-Cl2, C3-H4; formed C1-C3, Cl2-H4; Ea = 275 ± 2 kJ/mol, energy change +167 ± 2 kJ/mol